Calculated reaction energies (gas phase, no zero-point energy; reactants and products apart; from a machine-learned potential, ±0.6 kcal/mol)

reaction, reaction energy (kcal/mol)
C=[O+][O-].N#CC1CS1>>C1N=C(C2CS2)OO1,-58
C=[O+][O-].N#CC1CS1>>C=O.N#CC1CS1=O,-73
C=[O+][O-].N#CC1CS1>>C1OON=C1C1CS1,-32
C=[O+][O-].N#CC1CS1>>C=O.N#C[C@@H]1S[C@@H]1O,-91
C=[O+][O-].N#CC1CS1>>OOC/N=C1/[C@H]2S[C@@H]12,-2
C=[O+][O-].N#CC1CS1>>C=O.C=S.N#CC=O,-63